Calculated reactions, lowest barriers found (gas phase, no zero-point energy; reactants and products apart; ±0.7 kcal/mol)

reactant: C=C[C@@](C)(P)[C@H](O)CN[SiH3]
product: C=C[C@@](C)(P)[C@H]1CN[SiH2]O1.[H][H]
reaction energy: -10 kcal/mol
barrier: 37 kcal/mol

reactant: C=C[C@@](C)(P)[C@H](O)CN[SiH3]
product: C=C[C@@](C)(P)[C@H]1CN1.O[SiH3]
reaction energy: 15 kcal/mol
barrier: 72 kcal/mol

reactant: C=C[C@@](C)(P)[C@H](O)CN[SiH3]
product: C=CC(C)P.O=CCN[SiH3]
reaction energy: 15 kcal/mol
barrier: 93 kcal/mol

reactant: C=C[C@@](C)(P)[C@H](O)CN[SiH3]
product: C=CC(C)(P)C=O.CN[SiH3]
reaction energy: 17 kcal/mol
barrier: 96 kcal/mol

---

reactant: C=C(SCN)C(=O)NOC
product: C=N.CONC(=O)C(C)=S
reaction energy: 20 kcal/mol
barrier: 37 kcal/mol

reactant: C=C(SCN)C(=O)NOC
product: C=C(S)C(=O)NOC.C=N
reaction energy: 24 kcal/mol
barrier: 42 kcal/mol

reactant: C=C(SCN)C(=O)NOC
product: CO/N=C([O-])/C(C)=[S+]\CN
reaction energy: 27 kcal/mol
barrier: 47 kcal/mol

reactant: C=C(SCN)C(=O)NOC
product: C=C(SCN)C(=N)O.C=O
reaction energy: -14 kcal/mol
barrier: 52 kcal/mol

reactant: C=C(SCN)C(=O)NOC
product: C=CSCN.CON=C=O
reaction energy: 30 kcal/mol
barrier: 79 kcal/mol

---

reactant: BCC=S.NCNOCN
product: NCNOC[NH2+]C1C[BH2-]S1
reaction energy: -15 kcal/mol
barrier: 11 kcal/mol

---

reactant: CC/C=C/C=N.S=C1C=CPC1
product: CC[C@@H]1C=CN[C@]2(C=CPC2)S1
reaction energy: -24 kcal/mol
barrier: 13 kcal/mol

reactant: CC/C=C/C=N.S=C1C=CPC1
product: CC[C@@H]1C=CN[C@@H]2C(=S)CP[C@@H]21
reaction energy: -27 kcal/mol
barrier: 19 kcal/mol

reactant: CC/C=C/C=N.S=C1C=CPC1
product: CC[C@@H]1SC2=C[C@@H](PC2)[C@H]1C=N
reaction energy: 13 kcal/mol
barrier: 35 kcal/mol

reactant: CC/C=C/C=N.S=C1C=CPC1
product: C/C=C\[C@@H](C=N)[C@@H]1CC(=S)CP1
reaction energy: -13 kcal/mol
barrier: 36 kcal/mol